Addition, calculated (gas phase, electronic energies; relative to separate molecules; closed-shell steps only)

reaction energy, barrier in kcal/mol
Br.CC(=O)OCN=C=N | CC(=O)OCNC(=N)Br | -22.6 ± 0.7 | 9.0 ± 0.6
BO.C#CCN=C=N | N=C=NC/C=C/BO | -50.7 ± 0.6 | 16.0 ± 0.6
CCC1=CC(=O)NC1=O.O=CO | CCC1=CC(=O)NC1(O)OC=O | 2.4 ± 0.8 | 17.1 ± 0.9
C=COC.N=C=NCBr | COC(C)N(C#N)CBr | -27.0 ± 0.6 | 22.8 ± 0.7
C=CC=C.O=C1C=C(O)C(=O)N1 | C=C[C@@H](C)[C@@H]1C(=O)NC(=O)C1=O | -22.3 ± 0.8 | 29.5 ± 0.8
C1=CCC=C1.N=C=NCF | N=C(/N=C\F)C1CC=CC1 | -21.8 ± 0.7 | 30.0 ± 0.7
CN=C=N.S | CNC(=N)S | -20.9 ± 0.3 | 31.3 ± 0.3
C#N.N#CC1=CC(=O)NC1=O | N#CC1=CC(=O)N=C1OC=N | 15.8 ± 0.8 | 32.8 ± 0.8
N=C=NCc1ccccc1.O=[O+][O-] | N=C=NCc1cccc(OOO)c1 | -44.9 ± 0.9 | 33.5 ± 2.2
N=C=NCBr.NO | N=C(NCBr)ON | -28.0 ± 0.5 | 34.9 ± 0.5
CC(CO)NO.O/C=C/CS | C[C@@H](CO)NO[C@H](O)CCS | -22.2 ± 0.8 | 50.1 ± 0.8
N=C=NCC=O.c1ccncc1 | N#CN(CC=O)C1C=NC=CC1 | 12.6 ± 0.8 | 51.1 ± 0.8
C1=CCC=C1.N=C=NCN | N=C=NCNC1C=CCC1 | -12.9 ± 0.7 | 60.9 ± 0.8
CN=C=N.Nc1ccccc1 | C=NC(=N)C1(N)C=CC=CC1 | 17.6 ± 0.8 | 61.6 ± 0.8
C=CO.CC(=O)OC1=CC(=O)NC1=O | CC(=O)OC1=CC(=O)N(CCO)C1=O | -20.1 ± 1.0 | 62.0 ± 1.0